Loss of methylamine, calculated (electronic energies, gas phase; products apart; closed-shell steps only; machine-learned potential)

(reaction energy; kJ/mol)
CNC(O)(OC)/C(C)=C(\S)Cl | CN.COC(=O)/C(C)=C(\S)Cl | -16 ± 3
CN[C@@](O)(C(=O)F)[C@H](C)O | CC(O)C(=O)C(=O)F.CN | +83 ± 3
CNC/C(C)=N\CSCl | C=C(C)/N=C/SCl.CN | +66 ± 3
CN[C@@H](N)[C@@](C)(N)C(C)=O | CC(=O)C(C)(N)C=N.CN | +80 ± 3
C=COC(C)(N)NC | C=COC(C)=N.CN | +53 ± 2
CNP(C)S | C=PS.CN | +149 ± 1
COC(N)COCN | CN.COC(N)C=O | +51 ± 2
CNC(C)(C#N)OC | C=C(C#N)OC.CN | +89 ± 2